Computed activation energies (gas phase, electronic energies; relative to separate molecules; closed-shell steps only)

# C=C(SN)C(C)(Cl)Br
* Br.C=C(Cl)C(=C)SN, barrier 45 ± 2 kcal/mol
* CC(=S=N)C(C)(Cl)Br, barrier 48 ± 1 kcal/mol
* C=C(Br)C(=C)SN.Cl, barrier 51 ± 1 kcal/mol
* C/C(Br)=C(\CCl)SN, barrier 65 ± 2 kcal/mol


# O=C(Cl)C1=NS1.O=C(O)C1=CN(O)O1
* OC1=C2ON(O)[C@@H]2O[C@@](Cl)(C2=NS2)O1, barrier 38 ± 1 kcal/mol


# N=C1CCNC(F)C1
* F.N=C1C=CNCC1, barrier 41 ± 1 kcal/mol
* F.N=C1CC=NCC1, barrier 42 ± 1 kcal/mol
* NC1=CCNC(F)C1, barrier 69 ± 1 kcal/mol
* [NH-]C1=CC[NH2+]C(F)C1, barrier 73 ± 1 kcal/mol
* C=C1CCNC(F)N1, barrier 88 ± 1 kcal/mol
* CCNC(F)CC#N, barrier 100 ± 1 kcal/mol
* N=CCC(=N)CCF, barrier 101 ± 1 kcal/mol
* CC(F)NCCC#N, barrier 102 ± 1 kcal/mol


# C/C=C(\OC)SC#CN=S
* COC1=[S+][C-]=C=NSC1C, barrier 14 ± 2 kcal/mol
* C=C/C(OC)=[S+]\[C-]=C\N=S, barrier 47 ± 2 kcal/mol


# C=C(C)N1C=C1C(N)=S
* CC1=NC=C=C(N)SC1, barrier 12 ± 1 kcal/mol
* C=C(C)N1C=C1C(=N)S, barrier 43 ± 1 kcal/mol
* C=C(C)S/C(N)=C1C=N/1, barrier 54 ± 1 kcal/mol


# CCN1PC1Br
* Br.CCN1C=P1, barrier 40 ± 1 kcal/mol
* CC/N=C\PBr, barrier 46 ± 2 kcal/mol
* CC/N=C(/P)Br, barrier 49 ± 2 kcal/mol
* C/C=N/C(P)Br, barrier 51 ± 1 kcal/mol
* CCN=[PH]=CBr, barrier 52 ± 2 kcal/mol


# C/C=C(\CO)C(C)=S
* C/C=C1\COC1(C)S, barrier 48 ± 1 kcal/mol
* C=CC(=C)C(C)=S.O, barrier 52 ± 1 kcal/mol
* C=O.CC=C=C(C)S, barrier 56 ± 1 kcal/mol
* C=C(S)/C(=C/C)CO, barrier 59 ± 1 kcal/mol
* CCC1(C(C)=S)CO1, barrier 75 ± 1 kcal/mol
* C/C=C1\COSC1C, barrier 79 ± 2 kcal/mol


# Cl/C=C1\CCOC1
* C=C1CCOC1Cl, barrier 71 ± 2 kcal/mol
* Cl[C@H]1[C@H]2COC[C@@H]12, barrier 73 ± 1 kcal/mol
* Cl[C@@H]1[C@H]2CCO[C@@H]12, barrier 74 ± 1 kcal/mol
* C=C(CCl)CC=O, barrier 75 ± 2 kcal/mol
* C=C/C(=C\Cl)CO, barrier 80 ± 1 kcal/mol
* ClC1=CCOCC1, barrier 93 ± 1 kcal/mol


# C=C1[C@@H](C)CO[C@@H]1Br
* Br.C=C1[CH-][O+]=CC1C, barrier 58 ± 2 kcal/mol
* C/C(=C\Br)C(C)C=O, barrier 79 ± 2 kcal/mol
* C/C(=C/Br)C(C)C=O, barrier 80 ± 2 kcal/mol
* C[C@]12C[C@H]1CO[C@@H]2Br, barrier 81 ± 2 kcal/mol
* CC1=CO[C@@H](Br)[C@@H]1C, barrier 83 ± 1 kcal/mol
* C=C(C)C(=C)C(O)Br, barrier 86 ± 1 kcal/mol
* C=C(C(=O)Br)C(C)C, barrier 88 ± 2 kcal/mol


# C/N=N/C1=CC1.O=C[C@H]1[C@H]2P[C@@H]12
* CN1N=C2C[C@@H]2O[C@@H]1[C@@H]1[C@@H]2P[C@@H]21, barrier 24 ± 1 kcal/mol
* C/N=N/C1([C@@H](O)[C@@H]2[C@@H]3P[C@@H]32)C=C1, barrier 32 ± 1 kcal/mol
* C[NH+]([N-]C1=CC1)C1(C=O)C2PC21, barrier 39 ± 2 kcal/mol


# C[C@@H]1C2=C(Cl)[C@@H]1CO2
* C[C@H]1[C@H]2CO[C][C@]21Cl, barrier 4 ± 2 kcal/mol
* C/C=C1\OCC=C1Cl, barrier 10 ± 2 kcal/mol


# C/C(N)=C(\C)CCF
* C=C/C(C)=C(/C)N.F, barrier 62 ± 1 kcal/mol
* CC(=N)C(C)CCF, barrier 66 ± 1 kcal/mol
* C=C(N)C1(C)CC1.F, barrier 68 ± 1 kcal/mol
* C=C(C)C(C)=N.CF, barrier 72 ± 1 kcal/mol
* C=C([NH3+])[C-](C)CCF, barrier 75 ± 1 kcal/mol